Isomers, calculated energies in kJ/mol (electronic energies, gas phase; best shapes found; ±3 kJ/mol)

CC(=S)C(S)/C(N)=N\S  0
CC(=S)C(S)C(=N)NS  3
CC1S[SH]=NC(=N)C1S  58

---

CCOC1=CCCN=C1  0
CCOC1=CC=CNC1  15
CCOC1=CNCC=C1  21
CCO[C@]12C=NC[C@H]1C2  50
C[C@H]1OC2=CCCN[C@H]21  52
C=C/C=C(\C=N)OCC  57
CCOC1C=C[CH-][NH+]=C1  74
CCOC1=CCC=[NH+][CH-]1  105